Computed reactions, easiest found (electronic energies, gas phase; products apart; closed-shell steps only)

product, barrier, reaction energy (kcal/mol)

# CC1OC(N)=NNC1=O
CC1OC(N)=NN=C1O	49 ± 1	13 ± 1  ([1,3] hydrogen shift)
CC1OC(=N)NNC1=O	57 ± 1	12 ± 1  ([1,3] hydrogen shift)
C=CC(=O)NNC(N)=O	59 ± 1	-1 ± 1
CC(O)C(=O)NN=C=N	64 ± 1	26 ± 1
C=CC(=O)N/N=C(/N)O	66 ± 1	6 ± 1
CC1=C([O-])[NH+]=NC(N)O1	73 ± 1	47 ± 2  (hydrogen shift)

---

# CC(F)C(C)(C)CO
C=CC(C)(C)CO.F	54 ± 1	18 ± 1  (loss of hydrogen fluoride)
C=O.CC(C)C(C)F	93 ± 1	20 ± 1  (loss of formaldehyde)
CC(F)CC(C)(C)O	105 ± 1	-4 ± 1

---

# C=C=C(C(=O)F)C1(Cl)CO1
C=C1OCC(Cl)=C1C(=O)F	48 ± 1	-39 ± 1  ([1,3] shift of a group)
C=C=C(C(=O)F)C(=O)CCl	48 ± 1	-23 ± 1
C#C/C(C(=O)F)=C1\CO1.Cl	51 ± 1	24 ± 1  (loss of hydrogen chloride)
O=C(F)C#CCCC(=O)Cl	52 ± 1	-30 ± 1
O=C(F)C1=C2COCC21Cl	54 ± 1	16 ± 1
C#C/C(=C(\O)F)C1(Cl)CO1	55 ± 1	20 ± 1  ([1,5] hydrogen shift)
C=C=C(C(=O)F)C(Cl)C=O	56 ± 2	-20 ± 1
C#C/C(C(=O)F)=C(\Cl)CO	58 ± 1	-10 ± 1
C#C/C(C(=O)F)=C(/Cl)CO	58 ± 1	-7 ± 1
C=C/C(C(=O)F)=C(/Cl)C=O	63 ± 1	-31 ± 1
C#CC(=C=O)C1(Cl)CO1.F	67 ± 1	32 ± 1  (loss of hydrogen fluoride)

---

# CC(C)=C(O)C(C)[SiH3]
C/C=C(\O)C(C)(C)[SiH3]	49 ± 1	0 ± 1  ([1,3] shift of a group)
CC(C)C(=[OH+])C(C)[SiH2-]	53 ± 1	28 ± 1  ([1,4] hydrogen shift)
C=C(C)/C(O)=C/C.[SiH4]	58 ± 1	26 ± 1
CC(C)C(=O)C(C)[SiH3]	58 ± 1	-13 ± 1  ([1,3] hydrogen shift)
CCC(O[SiH3])=C(C)C	79 ± 1	-23 ± 1
CC(C)=C=O.CC[SiH3]	85 ± 1	18 ± 1

---

# C=C/C(P)=C(/C=O)C(C)(F)Cl
C=CC(=P)/C(=C\O)C(C)(F)Cl	18 ± 1	2 ± 1  ([1,5] hydrogen shift)
C/C(F)=C(C=O)\C(P)=C/CCl	42 ± 1	-4 ± 1  ([1,5] shift of a group)
C/C(F)=C(C=O)/C(P)=C\CCl	43 ± 1	-3 ± 1  ([1,5] shift of a group)
C/C=C1\P[C@@]1(C=O)[C@](C)(F)Cl	47 ± 1	-2 ± 1
C=C=C(P)/C(C=O)=C(\C)F.Cl	50 ± 1	24 ± 1  (loss of hydrogen chloride)

---

# C[C@@H]1CS[C@@]1(O)C=N
CC(CS)C(=O)C=N	42 ± 1	-4 ± 1
CC(C=S)/C(O)=C\N	60 ± 1	10 ± 1
CCCSC(=O)C=N	88 ± 1	-9 ± 1

---

# CCC(C)(O)ON=C=CCF
CCC(C)=O.ON=C=CCF	48 ± 1	12 ± 1
CCC(C)=O.O=N/C=C/CF	51 ± 1	9 ± 1
CCC1(C)ON=C(CCF)O1	53 ± 1	-35 ± 1

---

# S=C1CCN=N/C1=N/S
S=C1C[CH-][NH+]=N/C1=N/S	58 ± 1	6 ± 1  ([1,2] hydrogen shift)
S=C1CC=NN=C1NS	72 ± 1	-8 ± 1  ([1,5] hydrogen shift)